[R]C(O)(CCl)OC (loss of methanol): computed barriers for 8 substituents R (electronic energies, gas phase; products apart; lowest routes found; ±0.6 kcal/mol)

R = isopropenyl: C=C(C)C(O)(CCl)OC → C=C(C)C(=O)CCl.CO

R,barrier relative to R = H / kcal/mol,reaction energy / kcal/mol
dimethylamino,-13.7,-1.4
amino,-8.1,0.0
4-chlorophenyl,+0.3,+11.3
isopropenyl,-0.4,+10.1
H,0.0,+17.4
mercapto,-4.1,+7.1
2-furyl,-3.3,+10.2
methylsulfinyl,+2.4,+14.9
(R = H: 45.6 kcal/mol)